Computed reactions and their energies (gas phase, electronic energies; reactants and products apart; closed-shell steps only; from a machine-learned potential)

reaction, reaction energy (eV)
CC[C@@H]1[C@](C)(O)C[C@@]1(O)F >> CC[C@H]1C(=O)C[C@@]1(C)O.F  +0.45 ± 0.03
CC[C@@H]1[C@](C)(O)C[C@@]1(O)F >> CC[C@@H]1C(C)=C[C@@]1(O)F.O  +0.86 ± 0.03
CC[C@@H]1[C@](C)(O)C[C@@]1(O)F >> CCC(C(=O)F)C(C)(C)O  -0.80 ± 0.03
CC[C@@H]1[C@](C)(O)C[C@@]1(O)F >> CC[C@H](C(C)=O)[C@](C)(O)F  -0.68 ± 0.03
CC[C@@H]1[C@](C)(O)C[C@@]1(O)F >> CCCC(O)(F)CC(C)=O  -0.74 ± 0.03
C[C@@]1(N=S)C[C@@H](N)[C@@H]1O >> C/C(CC(N)C=O)=N/S  -1.27 ± 0.09
C[C@@]1(N=S)C[C@@H](N)[C@@H]1O >> C/C(C/C(N)=C/O)=N/S  -1.09 ± 0.09
C[C@@]1(N=S)C[C@@H](N)[C@@H]1O >> CC(C=O)(CC=[NH2+])N[S-]  +0.43 ± 0.09
C[C@@]1(N=S)C[C@@H](N)[C@@H]1O >> C[C@@]12C[C@@H](N)[C@@H]1OSN2  -0.56 ± 0.09
C=C(N)CCCl.N=CCC=C=O >> N=CCCC(=O)CC(=N)CCCl  -1.38 ± 0.04
C=C(N)CCCl.N=CCC=C=O >> C=C(CCCl)NC(=O)CCC=N  -1.63 ± 0.04
C#CC(C)(F)CF >> C#CC(=C)CF.F  +0.51 ± 0.02
C#CC(C)(F)CF >> C#C/C(C)=C/F.F  +0.40 ± 0.02
C#CC(C)(F)CF >> CC(=C=CF)CF  +0.12 ± 0.02
C#CC(C)(F)CF >> C#C/C(C)=C\F.F  +0.44 ± 0.02
C#CC(C)(F)CF >> CC1(CF)C=C1F  +1.04 ± 0.02
C#CC(C)(F)CF >> CC1(F)C/C1=C\F  +0.21 ± 0.02
C#CC(C)(F)CF >> C#CCC(C)(F)F  -0.60 ± 0.02
C#CC(C)(F)CF >> C#C.C/C(F)=C\F  +1.23 ± 0.02
C[C@@H](Cl)[C@H](N)CC(C)(C)F >> C=CC(N)CC(C)(C)F.Cl  +0.96 ± 0.03
C[C@@H](Cl)[C@H](N)CC(C)(C)F >> C=C(C)C[C@@H](N)[C@@H](C)Cl.F  +0.69 ± 0.03
C[C@@H](Cl)[C@H](N)CC(C)(C)F >> C/C=C(/N)CC(C)(C)F.Cl  +0.63 ± 0.03
C[C@@H](Cl)[C@H](N)CC(C)(C)F >> C[C-](Cl)C([NH3+])CC(C)(C)F  +2.57 ± 0.03
C[C@@H](Cl)[C@H](N)CC(C)(C)F >> C[C@@H](Cl)[C@H]([NH3+])[CH-]C(C)(C)F  +3.39 ± 0.03
C[C@@H](Cl)[C@H](N)CC(C)(C)F >> CC(C)(C)F.CC(Cl)C=N  +0.79 ± 0.03
C[C@@H](Cl)[C@H](N)CC(C)(C)F >> C/C(Cl)=C/N.CC(C)(C)F  +0.71 ± 0.03
CCC(C)(Cl)NN=O >> CCC(C)(Cl)/N=N/O  -0.03 ± 0.02
CCC(C)(Cl)NN=O >> CCC(C)=N.O=NCl  +0.88 ± 0.02
CCC(C)(Cl)NN=O >> CC/C(C)=N\N=O.Cl  +0.95 ± 0.02
CCC(C)(Cl)NN=O >> CC/C(C)=N/N=O.Cl  +0.95 ± 0.02
CCC(C)(Cl)NN=O >> C/C=C(\C)NN=O.Cl  +0.78 ± 0.02
CCC(C)(Cl)NN=O >> C=C(CC)NN=O.Cl  +0.73 ± 0.02
CCC(C)(Cl)NN=O >> CC(C)(CCl)NN=O  +0.02 ± 0.02